Lowest calculated barriers found (gas phase, no zero-point energy; products apart; closed-shell steps only; machine-learned potential, ±0.7 kcal/mol)

product, reaction energy, barrier (kcal/mol)

C=C[C@H](CCl)C[C@H](S)C=C
C=C[C@H](CCl)C[C@@H]1S[C@@H]1C	-8	54
C=C[C@@H]1C[C@@H](CCl)[C@H](C)S1	-23	64
C=C[C@@H]1C[C@@H](CCl)CCS1	-21	73

* * *

C=C[C@H](CO)C[C@@H](Br)C=C
C=C[C@H](Br)C[C@H]1CO[C@H]1C	7	71
C=CC(=C)CC(Br)C=C.O	10	71
C=C[C@H](Br)C[C@@H]1CCOC1	-8	77
C=CCCC(Br)C=C.C=O	20	92
OC[C@H]1CCC=C[C@H](Br)C1	-18	106

* * *

C=CCCC(Cl)C=C
ClC1=CCCCCC1	-19	51
C[C@H]1CC=CC[C@@H]1Cl	-25	52
C=C/C=C/CC=C.Cl	15	52
CC1CC=C(Cl)CC1	-25	53
C[C@H]1CC=CC[C@H]1Cl	-25	53
C=C=CCCC=C.Cl	30	68
Cl[C@H]1CC[C@H]2CC[C@H]21	-15	78